Calculated relative energies of isomers, kcal/mol (electronic energies, gas phase; best shapes found; from a machine-learned potential)

| isomer | energy |
|---|---|
| COC1=CC(C)(S)CCS1 | 0.0 |
| CO[C@]12C[C@](C)(CCS1)S2 | 2.5 ± 0.7 |
| CCS/C(=C\C(C)=S)OC | 13.9 ± 0.8 |
| C=CC(C)(S)/C=C(\S)OC | 25.9 ± 0.7 |
| COC1=[S+]CCC(C)([S-])C1 | 41.9 ± 2.1 |